Computed reactions and their energies (gas phase, electronic energies; from a machine-learned potential, ±0.6 kcal/mol)

Start: FC(F)(F)[CH+]C1CC1

| product | reaction energy (kcal/mol) |
|---|---|
| C/C=C/[CH+]C(F)(F)F | -9.0 |
| C/C=C\[CH+]C(F)(F)F | -6.2 |
| F[C+](F)C(F)C1CC1 | 23.4 |